Easiest reactions found, calculated (gas phase, no zero-point energy; relative to separate molecules; products in contact)

reaction, barrier, reaction energy (kcal/mol)
C/C(F)=C/SS.C1=CCNNC=1>>C/C(F)=C/S[S-].C1=CCN[NH+]=C1  -2.6 ± 0.8  -23.5 ± 2.2
C/C(F)=C/SS.C1=CCNNC=1>>C=C(F)[C@H](SS)[C@H]1C=CNNC1  14.5 ± 0.8  -59.8 ± 0.8
C/C(F)=C/SS.C1=CCNNC=1>>C[C@H](F)[C@@H](SS)[C@H]1C#CNNC1  55.6 ± 0.8  -2.0 ± 0.9
C/C=[B-](\C)C#[O+].CN(S)CO>>CC[B-](C)(C#[O+])SN(C)CO  18.8 ± 0.8  -41.7 ± 0.8
C/C=[B-](\C)C#[O+].CN(S)CO>>C/C=[B-](C)/C(O)=[S+]\N(C)CO  46.0 ± 0.8  +4.0 ± 0.8